Calculated relative energies of isomers, kcal/mol (gas phase, electronic energies; best shapes found; ±0.4 kcal/mol)

| isomer | energy |
|---|---|
| C[C@@H]1CCO[C@@H](O)C1=O | 0.0 |
| CC1=C(O)C(O)OCC1 | 6.2 |
| C/C(=C\O)CCOC=O | 6.9 |
| C/C(CCO)=C(\O)C=O | 10.6 |
| C=C/C(C)=C(/O)C(O)O | 15.2 |
| C[C@@H]1CCO[C@H]2O[C@]21O | 17.9 |

| isomer | energy |
|---|---|
| CO/C(C)=C(\C)P | 0.0 |
| COC(C)C(C)=P | 0.6 |
| COCCC(C)=P | 4.1 |
| CO[C@@H]1C[C@@]1(C)P | 11.5 |